Calculated relative energies of isomers, kcal/mol (gas phase, electronic energies; best shapes found; machine-learned potential, ±0.6 kcal/mol)

C/C=C/N1NCSC1(N)F  0.0
C=NN(/C=C/C)C(N)(F)S  13.7
C=NN(/C=C/C)C([NH3+])(F)[S-]  29.4

---

CC(C)(Cl)CONCO  0.0
CCC(C)(Cl)OCNO  0.6
CC(C)(Cl)COCNO  1.5
CC(CCl)COCNO  6.4